Calculated reactions, lowest barriers found (gas phase, no zero-point energy; reactants and products apart; closed-shell steps only)

CC(=C=C=NO)C(C)C
- C/C(=C(/O)C#N)C(C)C: barrier 35.7 ± 2.1 kcal/mol, reaction energy -68.9 ± 0.6 kcal/mol
- C=CC.CC#C/C=N/O: barrier 51.2 ± 0.7 kcal/mol, reaction energy 13.4 ± 0.6 kcal/mol


C=NC=C=NC(N)O
- C=NCC#N.NC=O: barrier 15.9 ± 0.6 kcal/mol, reaction energy -25.6 ± 0.6 kcal/mol
- C=NCC#N.N=CO: barrier 20.0 ± 0.6 kcal/mol, reaction energy -14.9 ± 0.6 kcal/mol
- NC(O)/N=C1/C=NC1: barrier 29.5 ± 0.6 kcal/mol, reaction energy -5.8 ± 0.6 kcal/mol
- C=NC=C=NC=O.N: barrier 39.4 ± 0.6 kcal/mol, reaction energy 9.0 ± 0.6 kcal/mol
- C=NC=C=NC=N.O: barrier 56.4 ± 0.6 kcal/mol, reaction energy 14.3 ± 0.6 kcal/mol


CN(C)N(C)C(F)/C=N/N
- CN(C)N(C)C(F)C#N.N: barrier 59.6 ± 0.7 kcal/mol, reaction energy -14.4 ± 0.7 kcal/mol
- C=NN(C)C.NN/C=C/F: barrier 62.5 ± 0.8 kcal/mol, reaction energy 26.7 ± 0.7 kcal/mol
- CN(C)N(C)C(F)C#[N+][NH-].[H][H]: barrier 81.6 ± 0.7 kcal/mol, reaction energy 58.5 ± 0.7 kcal/mol


COCC=O.O/C(F)=C/S
- COC[C@H](O)[C@@H](S)C(=O)F: barrier 6.9 ± 0.7 kcal/mol, reaction energy -41.1 ± 0.7 kcal/mol
- COCCOC(O)(F)C=S: barrier 31.7 ± 0.7 kcal/mol, reaction energy -19.9 ± 0.7 kcal/mol
- COCC=O.F.O=C=CS: barrier 31.9 ± 0.7 kcal/mol, reaction energy 6.7 ± 0.7 kcal/mol
- COCC(O)S/C=C(/O)F: barrier 34.4 ± 0.7 kcal/mol, reaction energy -17.1 ± 0.7 kcal/mol
- COCCOC(S)C(=O)F: barrier 38.6 ± 0.7 kcal/mol, reaction energy -27.0 ± 0.7 kcal/mol
- CO/C=C/O[C@H](S)[C@H](O)F: barrier 41.4 ± 0.7 kcal/mol, reaction energy -9.2 ± 0.7 kcal/mol